[R]CC(O)(CF)OC (loss of methanol): computed barriers against R (electronic energies, gas phase; products apart; lowest routes found; from a machine-learned potential, ±0.6 kcal/mol)

R = methylthio: COC(O)(CF)CSC → CO.CSCC(=O)CF

| R | barrier (kcal/mol) | reaction energy (kcal/mol) |
|---|---|---|
| isopropenyl | 44.6 | 12.1 |
| methylthio | 46.8 | 11.8 |
| H | 47.1 | 12.8 |
| methoxy | 47.6 | 15.7 |
| 4-pyridyl | 47.7 | 13.3 |